Calculated barriers (gas phase, electronic energies; relative to separate molecules; from a machine-learned potential, ±0.7 kcal/mol)

CNC#CN=O.N#CC12[CH-][S+]1N2
  CN/C(C#N)=N/C(=O)C12[CH-][S+]1N2   Ea = 18.5 kcal/mol
  CN=C=C(N=O)C(=N)C12[CH-][S+]1N2   Ea = 19.0 kcal/mol  (addition)

---

CC#CC(=O)OC1(C)CN1
  CC#CC(=O)O.CC1=NC1   Ea = 32.7 kcal/mol
  CC#CC(=O)OCC(C)=N   Ea = 47.3 kcal/mol
  CC#CC(=O)O/C(C)=N\C   Ea = 62.1 kcal/mol
  C=C=C=C(O)OC1(C)CN1   Ea = 64.0 kcal/mol  ([1,5] hydrogen shift)
  CC#CC(=O)O.CC1=CN1   Ea = 65.8 kcal/mol
  C=C(CN)OC(=O)C#CC   Ea = 74.0 kcal/mol

---

C[C@]1(S)N2C[C@@]21C
  CC(=S)C1(C)CN1   Ea = 32.8 kcal/mol
  C.CC12CN1C2=S   Ea = 92.0 kcal/mol  (loss of methane)

---

O=CN(C=S)[C@]1(Br)S[C@@]1(O)Cl
  O=CN(C=S)C(S)(Br)C(=O)Cl   Ea = 36.8 kcal/mol
  Cl.O=CN(C=S)C1(Br)SC1=O   Ea = 42.6 kcal/mol  (loss of hydrogen chloride)
  O=C[N+]1=C(Br)[C@](O)(Cl)S[C@@H]1[S-]   Ea = 44.6 kcal/mol  ([1,3] shift of a group)
  O=CN(C=S)C(Cl)(Br)C(O)=S   Ea = 46.3 kcal/mol
  O=CN1[C@@H](S)O[C@@]2(Cl)S[C@@]12Br   Ea = 49.3 kcal/mol